Easiest reactions found, calculated (gas phase, no zero-point energy; products apart; from a machine-learned potential, ±0.5 kcal/mol)

**SCC#COCS**

| product | reaction energy (kcal/mol) | barrier (kcal/mol) |
|---|---|---|
| C=S.O=C=CCS | -12 | 26 |
| C=S.OC#CCS | 19 | 50 |